Lowest calculated barriers found (gas phase, electronic energies; closed-shell steps only; from a machine-learned potential, ±0.6 kcal/mol)

reactant: NC1=NCN/C1=C/O
product: N=C1NCN/C1=C/O
barrier: 55 kcal/mol
reaction energy: -3 kcal/mol

reactant: NC1=NCN/C1=C/O
product: N=C1[N-]C[NH+]=C1CO
barrier: 61 kcal/mol
reaction energy: 22 kcal/mol

reactant: NC1=NCN/C1=C/O
product: Nc1nc[nH]c1CO
barrier: 63 kcal/mol
reaction energy: -15 kcal/mol

reactant: NC1=NCN/C1=C/O
product: NC1=NCN=C1CO
barrier: 65 kcal/mol
reaction energy: -10 kcal/mol

reactant: NC1=NCN/C1=C/O
product: NC1=C(C=O)NCN1
barrier: 72 kcal/mol
reaction energy: -2 kcal/mol

reactant: NC1=NCN/C1=C/O
product: [NH2+]=C1NC[N-]/C1=C/O
barrier: 76 kcal/mol
reaction energy: 31 kcal/mol